Calculated barriers (electronic energies, gas phase; from a machine-learned potential, ±1.8 kJ/mol)

CC(=C=[CH:1]O)C(C=O)=[O:2]>>C/C(C#[C:1]O)=C(\C=O)[OH:2]
broken C1-H3; formed O2-H3
Ea = 198 kJ/mol